Computed reactions and their energies (electronic energies, gas phase; relative to separate molecules; machine-learned potential, ±0.8 kcal/mol)

Fc1ccccc1.[CH2-][S+](C)C
- C[S+](C)CC1C=C[CH-]C(F)=C1: energy change 18.6 kcal/mol
- C[S+](C)CC1C=C[C-](F)C=C1: energy change 27.0 kcal/mol
- [CH2-][S+](C)CC1C=CC(F)C=C1: energy change 11.3 kcal/mol
- [CH2-][S+](C)CC1C=CCC(F)=C1: energy change 10.9 kcal/mol